Computed reactions and their energies (gas phase, no zero-point energy; relative to separate molecules; products apart, ions in contact; closed-shell steps only; from a machine-learned potential)

CC(Br)=C=O.CCSP(N)O
→ CCSP(O)[NH2+]/C([O-])=C(/C)Br: ΔE 0.7 ± 0.8 kcal/mol  (addition)
→ CCS/C(OP(N)O)=C(\C)Br: ΔE -27.8 ± 0.8 kcal/mol
→ CCSP(N)O/C(O)=C(\C)Br: ΔE -18.4 ± 0.8 kcal/mol  (addition)

N=C(O)C1BSC1
→ OC1=CCSBN1: ΔE -31.3 ± 0.5 kcal/mol  ([1,3] shift of a group)
→ B=S.C=CC(=N)O: ΔE 14.0 ± 0.5 kcal/mol  (retro-[2+2] cycloaddition)
→ NC(=O)C1BSC1: ΔE -13.0 ± 0.5 kcal/mol  ([1,3] hydrogen shift)
→ N=C=CCSBO: ΔE -10.8 ± 0.5 kcal/mol
→ B1CCS1.N=C=O: ΔE 4.8 ± 0.5 kcal/mol  (loss of isocyanic acid)

N/C=C(\F)PF.O=CCC1CC1
→ N=C[C@@](F)(PF)[C@@H](O)CC1CC1: ΔE -10.6 ± 0.8 kcal/mol  (addition)
→ N[C@@H](/C(F)=P\F)[C@H](O)CC1CC1: ΔE -7.7 ± 0.8 kcal/mol  (addition)
→ N[C@@H](/C(F)=P/F)[C@H](O)CC1CC1: ΔE -8.4 ± 0.9 kcal/mol  (addition)

COC(P)CCCl
→ CO.P=CCCCl: ΔE 15.7 ± 0.5 kcal/mol  (loss of methanol)
→ C=CC(P)OC.Cl: ΔE 20.4 ± 0.5 kcal/mol  (loss of hydrogen chloride)
→ CO/C=C\CCl.P: ΔE 22.7 ± 0.5 kcal/mol
→ CO.P/C=C\CCl: ΔE 17.8 ± 0.5 kcal/mol  (loss of methanol)
→ CCC(P)OCCl: ΔE -1.7 ± 0.5 kcal/mol
→ CCCl.COC=P: ΔE 16.1 ± 0.5 kcal/mol

NOC1([SiH3])NCCS1
→ NO/C([SiH3])=N/CCS: ΔE 6.9 ± 0.6 kcal/mol
→ NOC1([SiH3])[NH2+]C[CH-]S1: ΔE 70.0 ± 0.6 kcal/mol  (hydrogen shift)

OON1CNC(F)S1
→ FC1NCN=[S+]1.[O-]O: ΔE 22.1 ± 2.1 kcal/mol  (dissociation)
→ F.OON1CN=CS1: ΔE 8.1 ± 0.6 kcal/mol  (loss of hydrogen fluoride)
→ F/C=N/CN=S.OO: ΔE 20.0 ± 2.1 kcal/mol
→ OON(S)C/N=C/F: ΔE 15.1 ± 0.6 kcal/mol
→ ON1CNC(F)SO1: ΔE -18.9 ± 0.6 kcal/mol

CC/C(N)=C(\N)C(C)(C)N
→ CCC(=N)C(N)C(C)(C)N: ΔE -4.7 ± 0.7 kcal/mol  ([1,3] hydrogen shift)
→ C=C(C)/C(N)=C(\N)CC.N: ΔE 13.6 ± 0.7 kcal/mol  (loss of ammonia)
→ C.C=C(N)C(=N)C(C)(C)N: ΔE 10.9 ± 0.7 kcal/mol  (loss of methane)
→ CC.CC(C)(N)C(N)=C=N: ΔE 29.4 ± 0.7 kcal/mol  (loss of ethane)

C/C=C(\NO)C(C)[SiH3]
→ C[C@H](O)C(=N)[C@@H](C)[SiH3]: ΔE -42.0 ± 0.6 kcal/mol  ([1,3] shift of a group)
→ C=CC(=N)C(C)[SiH3].O: ΔE -25.0 ± 0.6 kcal/mol  (loss of water)
→ C[C@@H](O)C(=N)[C@@H](C)[SiH3]: ΔE -39.6 ± 0.6 kcal/mol  ([1,3] shift of a group)
→ CC/C(=[NH+]/O)C(C)[SiH2-]: ΔE 24.2 ± 0.6 kcal/mol  ([1,4] hydrogen shift)
→ C/C=C(/CC)NO[SiH3]: ΔE -21.3 ± 0.6 kcal/mol
→ CC[C@@]1([C@H](C)[SiH3])NO1: ΔE 3.6 ± 0.6 kcal/mol

C/N=C1/OC(N)N1N
→ CN=C=O.N/C=N/N: ΔE -9.6 ± 0.6 kcal/mol  (retro-[2+2] cycloaddition)
→ CN=C=NN.NC=O: ΔE 4.6 ± 0.6 kcal/mol  (retro-[2+2] cycloaddition)
→ C/N=C(/O)N(N)C=N: ΔE -10.2 ± 0.6 kcal/mol

C=C(F)c1nc(=S)oo1.CC(=O)N(N)P
→ CC(=O)N(N)PC/C(F)=C1\NC(=S)OO1: ΔE -20.1 ± 1.1 kcal/mol  (addition)

CC1=NOC(C)S1
→ C=CO/N=C(/C)S: ΔE 19.3 ± 0.5 kcal/mol
→ C/C=N/OC(C)=S: ΔE 11.6 ± 0.5 kcal/mol
→ C=C1NOC(C)S1: ΔE 19.1 ± 0.5 kcal/mol  ([1,3] hydrogen shift)
→ C=CSC(C)N=O: ΔE 35.4 ± 0.5 kcal/mol

C#CC#CC.[CH2-][S+](C)C
→ C#C/[C-]=C(/C)C[S+](C)C: ΔE -2.5 ± 0.6 kcal/mol  (addition)
→ C[C-]=C=C=CC[S+](C)C: ΔE -8.1 ± 0.6 kcal/mol  (addition)
→ C=C(C#CC)C[S+]([CH2-])C: ΔE -36.1 ± 0.6 kcal/mol  (addition)